[1,3] hydrogen shift, calculated (electronic energies, gas phase; closed-shell steps only; ±3 kJ/mol)

(reaction energy; kJ/mol)
CO[C@@]1(F)P[C@@H](C)CC1=O>>CO[C@@]1(F)P[C@@H](C)C=C1O  16
C[Si](C)(C)CN=O>>C[Si](C)(C)/C=N\O  -52
[BH3-]/[O+]=C(/C)CCCl>>BOC(C)CCCl  -152
CNC(C)(S)C(=O)C=O>>C[NH2+]C(C)([S-])C(=O)C=O  25
C=C(O)C(=N)C1CC1>>C=C(O)C(N)=C1CC1  75
C=CC(=C=CCO)CO>>C=C/C(=C\C=C\O)CO  -81
COCC(C)/N=C/CN>>COCC(C)N/C=C/N  14
N#COC(=O)C1CCO1>>N#CO/C(O)=C1/CCO1  92
CC=C=C(S)OC#N>>C/C=C\C(=S)OC#N  -105
CC(=S)C(=C=S)N(N)P>>CC(=S)C(=C=S)N([NH3+])[PH-]  185